[1,3] hydrogen shift, calculated barrier and reaction energy (gas phase, electronic energies; closed-shell steps only; ±0.5 kcal/mol)

(barrier, reaction energy; kcal/mol)
O=C[Si@@H](S)[C@H](O)Cl | O/C=[Si](/S)C(O)Cl | 56.3 | 23.0
BCSC(CCC)C(=O)PO | BCSC(CCC)/C(O)=P\O | 53.1 | 13.6
CC(=O)[SiH2]CCO | C=C(O)[SiH2]CCO | 68.3 | 8.8
O=C1NOCNS1 | OC1=NOCNS1 | 44.0 | 7.4
C=C1C=NNC(=N)C1C | C=C1C=NN=C(N)C1C | 47.7 | 4.7
N#CC1=NOC(=O)CC1 | N#CC1=NOC(O)=CC1 | 70.9 | 16.8
O=[N+]([O-])C1CO1 | [O-]/[N+](O)=C1/CO1 | 64.1 | 33.0
O=C=C(Br)NC=O | O=C=C(Br)/N=C/O | 44.8 | 5.1
C=NCC(=[NH2+])O[BH2-]C | C=NCC(N)OBC | 24.9 | -18.0
C#C[C@@H]1O[C@H](F)O[C@H]1C(C)=S | C#C[C@@H]1O[C@H](F)O/C1=C(/C)S | 68.4 | -0.1